Calculated reactions and barriers (gas phase, electronic energies; products apart; closed-shell steps only; ±3 kJ/mol)

C[Si:3](C)(C)[n:1]1ccn[n:2]1>>C[Si:3](C)(C)[n:2]1ncc[n:1]1
broken N1–Si3; formed N2–Si3
barrier 96 kJ/mol   ΔE = -15 kJ/mol

C[Si:3](C)(C)[n:2]1nnc[cH:1]1>>C[Si:3](C)(C)[CH:1]1C=NN=[N:2]1
broken N2–Si3; formed C1–Si3
barrier 177 kJ/mol   ΔE = +142 kJ/mol

C[Si](C)(C)[n:3]1[cH:2][cH:1][n:5][n:4]1>>C[Si](C)(C)[NH:3][C:2]#[CH:1].[N:4]#[N:5]
broken C1–N5, C2–H6, N3–N4; formed N3–H6
barrier 376 kJ/mol   ΔE = +4 kJ/mol

---

Cc1cc[c:3](-[n:1]2ccn[n:2]2)cc1>>Cc1cc[c:3](-[n:2]2ncc[n:1]2)cc1
broken N1–C3; formed N2–C3
barrier 249 kJ/mol   ΔE = -23 kJ/mol

---

C[C:3](Nn1[cH:1]cn[n:2]1)=[O:4]>>C[C@@:3]12NN3[C@@H:1](C=N[N:2]31)[O:4]2
formed C1–O4, N2–C3
barrier 290 kJ/mol   ΔE = +265 kJ/mol

CC(=O)[NH:3][n:1]1ccn[n:2]1>>CC(=O)[NH:3][n:2]1ncc[n:1]1
broken N1–N3; formed N2–N3
barrier 301 kJ/mol   ΔE = -14 kJ/mol